Calculated reactions, lowest barriers found (electronic energies, gas phase; products apart; closed-shell steps only; from a machine-learned potential)

Start: N[C@@]1(NO)CC[C@@H]1O
* N[C@@]1(O)NCC[C@@H]1O, activation energy 52.1 ± 0.6 kcal/mol   energy change -53.0 ± 0.6 kcal/mol
* N/C(CC[CH-][OH2+])=N\O, activation energy 62.5 ± 0.6 kcal/mol   energy change 56.6 ± 0.6 kcal/mol
* N=C1CCC1O.NO, activation energy 64.5 ± 0.6 kcal/mol   energy change 22.5 ± 0.6 kcal/mol
Start: CC(CCN)ON=O
* CC(O)CCNN=O, activation energy 37.8 ± 0.6 kcal/mol   energy change -11.7 ± 0.6 kcal/mol
* CC(=O)CCN.N=O, activation energy 39.6 ± 0.6 kcal/mol   energy change 8.0 ± 2.1 kcal/mol
* C=CCCN.O=NO, activation energy 54.8 ± 0.6 kcal/mol   energy change 20.5 ± 0.6 kcal/mol
* C/C=C\CN.O=NO, activation energy 55.6 ± 0.6 kcal/mol   energy change 20.5 ± 0.6 kcal/mol
* CC=O.NCCN=O, activation energy 62.5 ± 0.6 kcal/mol   energy change 11.5 ± 0.6 kcal/mol  (loss of acetaldehyde)
* C/C=C/CN.O=NO, activation energy 63.8 ± 0.6 kcal/mol   energy change 19.0 ± 0.6 kcal/mol
* C=N.CC(C)ON=O, activation energy 107.6 ± 0.6 kcal/mol   energy change 21.8 ± 0.6 kcal/mol
Start: CP(N)[Si@@H](O)C[C@H](F)Cl
* C=CCl.CP(N)[SiH](O)F, activation energy 35.0 ± 0.6 kcal/mol   energy change -18.4 ± 0.6 kcal/mol
* C=CF.CP(N)[SiH](O)Cl, activation energy 36.5 ± 0.6 kcal/mol   energy change -4.8 ± 0.6 kcal/mol
* CP(N)[SiH](O)/C=C/F.Cl, activation energy 53.2 ± 0.6 kcal/mol   energy change 20.0 ± 0.6 kcal/mol  (loss of hydrogen chloride)
* CP(N)[SiH](O)/C=C/Cl.F, activation energy 64.0 ± 0.6 kcal/mol   energy change 15.6 ± 0.6 kcal/mol  (loss of hydrogen fluoride)
* CC(F)Cl.CP(=[NH2+])=[SiH][O-], activation energy 72.7 ± 0.6 kcal/mol   energy change 41.5 ± 0.6 kcal/mol
Start: O[C@@]12C=C[C@]1(F)C2
* O[C@@]12C[C@@H]1C=C2F, activation energy 26.2 ± 0.5 kcal/mol   energy change -6.1 ± 0.5 kcal/mol  ([1,3] shift of a group)